Loss of ethane: 4 computed examples (gas phase, no zero-point energy; products apart; closed-shell steps only)

(barrier, reaction energy; kcal/mol)
CCC1(C=O)CCCN1C → CC.CN1CCC=C1C=O: 68.8 ± 2.1, 16.5 ± 0.7
CCC(C)/C(C)=N\N → C/C=C(\C)N=N.CC: 69.8 ± 0.6, 23.8 ± 0.6
CCC(=O)CN(C)C#N → CC.CN(C#N)C=C=O: 90.7 ± 0.6, 35.6 ± 0.6
CC/C(=C/[Si](C)(C)O)SC → CC.CSC#C[Si](C)(C)O: 109.9 ± 0.7, 28.5 ± 0.7